Loss of methane, calculated (gas phase, electronic energies; products apart; closed-shell steps only)

(barrier, reaction energy; kcal/mol)
- CC[C@H](O)[C@@](C)(CC)SC → C.C/C=C(/SC)C(O)CC: 95.3 ± 2.1, 20.4 ± 0.7
- CC(O)=C=CSN → C.NSC=C=C=O: 93.9 ± 0.5, 10.1 ± 0.5
- CC(=O)Nc1ccc(N)[nH]1 → C.Nc1ccc(N=C=O)[nH]1: 86.5 ± 0.7, 17.1 ± 0.7
- CC(=O)CC(C)OCCN → C.CC(C=C=O)OCCN: 92.7 ± 0.7, 27.7 ± 0.7
- CN[C@H](C)[C@@](C)(N)F → C.CNC(C)C(=N)F: 108.8 ± 0.6, 14.9 ± 0.6
- CC(=O)c1ccc[nH]1 → C.O=C=C1C=CC=N1: 73.3 ± 0.6, 40.4 ± 0.6